Calculated reactions (gas phase, no zero-point energy; relative to separate molecules; closed-shell steps only)

Reactions of C[C@@]12C[C@]1(CN)S2

| product | barrier (kcal/mol) | kind |
|---|---|---|
| C=C(C)C(=S)CN | 29.8 ± 0.5 |  |
| C=C(CN)C(C)=S | 35.8 ± 0.5 |  |

* * *

Reactions of O=CC12CN1N2

| product | barrier (kcal/mol) | kind |
|---|---|---|
| C=NC(=N)C=O | 20.8 ± 0.5 |  |
| C=C(C=O)N=N | 27.8 ± 0.5 |  |
| CC1(C=O)N=N1 | 40.7 ± 0.4 |  |
| [O-]/C=C1\CN=[NH+]1 | 42.6 ± 2.1 | ring opening |
| C=N.N#CC=O | 51.8 ± 0.5 |  |

* * *

Reactions of CN(C#CBr)C(C)(C)[SiH2]N

| product | barrier (kcal/mol) | kind |
|---|---|---|
| CN1[C][C@@H](Br)[Si@H](N)C1(C)C | 33.1 ± 0.7 |  |
| CN1[C]C(Br)N[SiH2]C1(C)C | 49.1 ± 0.7 |  |

* * *

Reactions of NCC(N)CCl

| product | barrier (kcal/mol) | kind |
|---|---|---|
| C=C(N)CN.Cl | 59.3 ± 0.4 | loss of hydrogen chloride |
| NC1C[NH2+]C1.[Cl-] | 63.4 ± 0.4 | loss of chloride |
| NCC([NH3+])[CH-]Cl | 67.9 ± 0.4 | [1,3] hydrogen shift |
| C=C(N)CCl.N | 69.8 ± 0.4 | loss of ammonia |
| CCl.N=CCN | 103.7 ± 0.4 | loss of chloromethane |

* * *

Reactions of CNN1COC(=O)C1C

| product | barrier (kcal/mol) | kind |
|---|---|---|
| CC1=NCOC1=O.CN | 55.5 ± 0.6 | loss of methylamine |
| C=N.CC1NCOC1=O | 75.0 ± 0.6 |  |
| CNN1COC(O)=C1C | 81.4 ± 0.6 | [1,3] hydrogen shift |
| CNN(CO)C(C)=C=O | 83.1 ± 0.6 |  |
| C[C@@H]1N2CO[C@]1(O)N2C | 90.7 ± 0.7 |  |

* * *

Reactions of C[SiH2]NC(Cl)(Br)ON

| product | barrier (kcal/mol) | kind |
|---|---|---|
| Br.C[SiH2]/N=C(/Cl)ON | 18.6 ± 0.6 | loss of hydrogen bromide |
| C[SiH2]/N=C(\Br)ON.Cl | 23.5 ± 0.6 | loss of hydrogen chloride |

* * *

Reactions of CC1=CON1N

| product | barrier (kcal/mol) | kind |
|---|---|---|
| C/C(C=O)=N\N | 3.3 ± 0.4 | ring opening |
| C/C(C=O)=N/N | 9.8 ± 2.0 | ring opening |

* * *

Reactions of CC1C=C(F)C1.O=CCC#CO

| product | barrier (kcal/mol) | kind |
|---|---|---|
| C[C@H]1C[C@](F)(C(=C=O)CC=O)C1 | 15.7 ± 0.8 | addition |
| C[C@@H]1C[C@H](F)[C@H]1C(=C=O)CC=O | 20.0 ± 0.8 | addition |
| CC1=CC(F)(/C(O)=C/CC=O)C1 | 32.4 ± 0.8 | addition |
| C[C@H]1C[C@@](F)(OC#CCC=O)C1 | 35.6 ± 0.8 | addition |

* * *

Reactions of C=C(O)CC(O)NC

| product | barrier (kcal/mol) | kind |
|---|---|---|
| C=C(O)CC=O.CN | 34.5 ± 0.6 | loss of methylamine |
| C/N=C/O.C=C(C)O | 50.3 ± 0.6 |  |
| C=C(O)C/C=N\C.O | 54.4 ± 0.6 | loss of water |
| C=C(O)/C=C/NC.O | 56.5 ± 0.6 | loss of water |
| C=C(O)C/C=N/C.O | 57.5 ± 0.6 | loss of water |
| CNC(O)CC(C)=O | 61.4 ± 0.6 | [1,3] hydrogen shift |
| C=C(C)O.CNC=O | 65.8 ± 0.6 |  |

* * *

Reactions of C1CC12OSS2.CC(O)=C=N

| product | barrier (kcal/mol) | kind |
|---|---|---|
| C[C@@]1(O)C(=[NH2+])S[C@@]2(O[S-])C[C@H]21 | 45.1 ± 0.8 |  |

* * *

Reactions of C#COC(=O)/N=N\C

| product | barrier (kcal/mol) | kind |
|---|---|---|
| CN(C=C=O)N=C=O | 22.5 ± 0.6 | [3,3] sigmatropic shift |
| C#CO/C(O)=N/N=C | 37.9 ± 0.6 | [1,5] hydrogen shift |
| C#CO/C([O-])=N/[NH+]=C | 53.0 ± 0.6 | [1,2] hydrogen shift |

* * *

Reactions of C=C=NC/C=C(/CCC)ON

| product | barrier (kcal/mol) | kind |
|---|---|---|
| C=CC(CC#N)(CCC)ON | 23.1 ± 0.8 | [3,3] sigmatropic shift |